Calculated relative energies of isomers, kcal/mol (gas phase, electronic energies; best shapes found; ±0.6 kcal/mol)

| isomer | energy |
|---|---|
| CC/C=C/CPC(N)=O | 0 |
| C/C=C/CCPC(N)=O | 1 |
| CCC1CCP=C(N)O1 | 3 |
| CCC(O)CCPC#N | 5 |
| CCC1CCPC(=N)O1 | 6 |
| CC/C=C/CPC(=N)O | 14 |
| CCC(O)CCP=C=N | 25 |